Calculated reaction path (electronic energies, gas phase; machine-learned potential, ±0.03 eV)

CC#C[C@@]1([C@@](N)(O)F)CS1 → CC#CC1(C(N)=O)CS1.F (loss of hydrogen fluoride)

18
reactant, positions in Å
C 3.3 0.8 0.7
C 2.0 0.4 0.3
C 0.9 -0.0 -0.1
C -0.4 -0.4 -0.5
C -1.5 -0.1 0.5
N -2.7 -0.8 0.4
O -1.1 -0.2 1.8
F -1.7 1.3 0.3
C -0.8 -0.3 -1.9
S -0.6 -2.0 -1.4
H 3.8 0.1 1.4
H 4.0 0.9 -0.2
H 3.3 1.8 1.2
H -3.0 -0.9 -0.5
H -3.4 -0.4 1.0
H -0.2 0.3 1.9
H -0.0 0.1 -2.6
H -1.8 -0.0 -2.2

18
transition state, 0.99 eV above the reactant
C 3.4 0.5 0.7
C 2.1 0.1 0.3
C 0.9 -0.2 -0.0
C -0.4 -0.5 -0.5
C -1.5 -0.2 0.6
N -2.6 -0.8 0.4
O -1.2 0.3 1.8
F -1.4 1.8 0.1
C -0.8 -0.2 -1.9
S -0.7 -1.9 -1.5
H 3.8 -0.3 1.4
H 4.1 0.6 -0.2
H 3.4 1.4 1.2
H -2.8 -1.3 -0.4
H -3.4 -0.6 1.1
H -1.0 1.2 1.4
H -0.0 0.2 -2.5
H -1.8 0.3 -2.0

18
product, -0.72 eV relative to the reactant
C 3.2 0.7 0.5
C 1.9 0.2 0.0
C 0.8 -0.2 -0.3
C -0.6 -0.6 -0.6
C -1.6 -0.3 0.5
N -2.7 -1.0 0.5
O -1.4 0.6 1.3
F 0.6 2.2 2.0
C -1.1 -0.4 -2.0
S -0.8 -2.1 -1.6
H 3.7 -0.0 1.1
H 3.8 1.0 -0.4
H 3.0 1.6 1.1
H -2.7 -1.9 -0.1
H -3.4 -0.9 1.2
H -0.1 1.6 1.7
H -0.4 0.0 -2.7
H -2.1 -0.1 -2.1

Bond lengths, start to saddle to product (Å; atoms in order): C5–F8 1.42, 2.04, 3.64; O7–H16 0.96, 1.03, 1.71; F8–H16 2.41, 1.49, 0.94